Calculated reactions, lowest barriers found (gas phase, electronic energies; reactants and products apart; closed-shell steps only; from a machine-learned potential)

Reactant: CC1=C2C(=S)C12.N#CC([SiH3])Br
Product: CC1=CC(=S)[C@H]1[SiH2][C@H](Br)C#N
Reaction energy: -87.2 ± 0.8 kcal/mol
Barrier: 0.2 ± 0.8 kcal/mol

Reactant: CC1=C2C(=S)C12.N#CC([SiH3])Br
Product: C[C@H]1C2=C(S[SiH2][C@H](Br)C#N)[C@@H]21
Reaction energy: -43.5 ± 0.8 kcal/mol
Barrier: 21.5 ± 0.8 kcal/mol

Reactant: C[C@H]1CN2[C@H](O)[C@H]2C(=O)O1
Product: C[C@H]1CN[C@@H](C=O)C(=O)O1
Reaction energy: -18.1 ± 0.7 kcal/mol
Barrier: 43.1 ± 0.7 kcal/mol

Reactant: C[C@H]1CN2[C@H](O)[C@H]2C(=O)O1
Product: C=CCN1[C@H](O)[C@H]1C(=O)O
Reaction energy: 7.5 ± 0.7 kcal/mol
Barrier: 63.5 ± 0.8 kcal/mol

Reactant: C[C@H]1CN2[C@H](O)[C@H]2C(=O)O1
Product: C/C=C/N1[C@H](O)[C@H]1C(=O)O
Reaction energy: 6.3 ± 0.7 kcal/mol
Barrier: 66.6 ± 0.7 kcal/mol

Reactant: C[C@H]1CN2[C@H](O)[C@H]2C(=O)O1
Product: C[C@H]1CN2C(=C(O)O1)[C@H]2O
Reaction energy: 36.1 ± 0.7 kcal/mol
Barrier: 72.9 ± 0.7 kcal/mol

Reactant: C=CCC(Cl)CCl
Product: C=C/C=C/CCl.Cl
Reaction energy: 14.1 ± 0.5 kcal/mol
Barrier: 56.5 ± 0.5 kcal/mol

Reactant: C=CCC(Cl)CCl
Product: C=CC.Cl/C=C/Cl
Reaction energy: 27.4 ± 0.5 kcal/mol
Barrier: 60.4 ± 0.5 kcal/mol

Reactant: C=CCC(Cl)CCl
Product: C=CC/C=C/Cl.Cl
Reaction energy: 19.2 ± 0.5 kcal/mol
Barrier: 61.9 ± 0.5 kcal/mol

Reactant: C=CCC(Cl)CCl
Product: C=CCC(=C)Cl.Cl
Reaction energy: 17.1 ± 0.5 kcal/mol
Barrier: 64.6 ± 0.5 kcal/mol

Reactant: C=CCC(Cl)CCl
Product: C=CC(CCl)CCl
Reaction energy: -0.5 ± 0.5 kcal/mol
Barrier: 70.7 ± 0.5 kcal/mol

Reactant: C=CCC(Cl)CCl
Product: C[C@H]1C[C@@]1(Cl)CCl
Reaction energy: 5.3 ± 0.5 kcal/mol
Barrier: 76.5 ± 2.1 kcal/mol

Reactant: C=CCC(Cl)CCl
Product: Cl[C@H]1CC[C@H](Cl)C1
Reaction energy: -18.8 ± 0.5 kcal/mol
Barrier: 80.0 ± 0.5 kcal/mol

Reactant: BC1=C=CC(C)C(=O)OC1
Product: BOC(=O)C(C)C=C=C=C
Reaction energy: -25.4 ± 0.7 kcal/mol
Barrier: 42.9 ± 0.7 kcal/mol

Reactant: BC1=C=CC(C)C(=O)OC1
Product: BC(=C=CC(C)=C=O)CO
Reaction energy: 10.0 ± 0.7 kcal/mol
Barrier: 63.2 ± 0.7 kcal/mol

Reactant: BC1=C=CC(C)C(=O)OC1
Product: BC(=C)C#CC(C)C(=O)O
Reaction energy: -12.7 ± 0.7 kcal/mol
Barrier: 65.7 ± 0.7 kcal/mol

Reactant: BC1=C=CC(C)C(=O)OC1
Product: B=C1CO[C@]2(O)C1=C[C@H]2C
Reaction energy: 31.9 ± 0.7 kcal/mol
Barrier: 72.8 ± 0.7 kcal/mol

Reactant: BC1=C=CC(C)C(=O)OC1
Product: BC(=C=CC=C)CO[C]O
Reaction energy: 39.4 ± 0.7 kcal/mol
Barrier: 81.3 ± 0.7 kcal/mol

Reactant: ON1OCCO1
Product: O=NOCCO
Reaction energy: -32.6 ± 0.4 kcal/mol
Barrier: 30.9 ± 0.5 kcal/mol

Reactant: C=CC(=C(C)C)C(C)NN
Product: C=C(C)/C(=C\C)C(C)NN
Reaction energy: -0.9 ± 0.7 kcal/mol
Barrier: 39.8 ± 0.7 kcal/mol

Reactant: C=CC(=C(C)C)C(C)NN
Product: C=C/C(=C(/C)NN)C(C)C
Reaction energy: -2.5 ± 0.7 kcal/mol
Barrier: 73.6 ± 0.9 kcal/mol